Computed reactant, transition state and product (electronic energies, gas phase; machine-learned potential, ±0.3 kcal/mol)

O=COCS → C=S.O=CO (loss of formic acid)

Reactant (Å):
C -0.22 -0.32 0.88
O -0.74 0.69 0.02
C 0.09 1.07 -0.96
O 1.19 0.63 -1.15
S -0.26 -1.97 0.18
H -0.87 -0.32 1.75
H 0.80 -0.06 1.17
H -0.39 1.84 -1.57
H 0.83 -1.82 -0.58

Transition state (Å), 30.7 kcal/mol above it:
C -0.24 -0.57 1.07
O -0.59 0.82 0.09
C 0.07 0.93 -0.96
O 0.96 0.13 -1.39
S -0.06 -2.00 0.17
H -1.11 -0.47 1.71
H 0.65 -0.13 1.51
H -0.13 1.80 -1.59
H 0.87 -0.79 -0.88

Product (Å), at 9.6 kcal/mol:
C -0.55 -1.15 1.54
O -0.07 1.52 -0.15
C 0.46 1.35 -1.22
O 0.81 0.17 -1.73
S -0.01 -2.18 0.42
H -0.94 -1.52 2.49
H -0.55 -0.08 1.37
H 0.71 2.16 -1.91
H 0.57 -0.53 -1.09

Changing bonds at start, saddle and product (Å; atoms numbered as listed): C1–O2 1.43, 1.74, 3.20; S5–H9 1.34, 1.86, 2.31; O4–H9 2.54, 1.06, 0.98